Easiest reactions found, calculated (gas phase, electronic energies; reactants and products apart; closed-shell steps only; machine-learned potential)

reaction, barrier, reaction energy (kcal/mol)
CC(N)(N)C1S/C1=C/C=O>>CC(N)(N)C1OC=CC1=S,19.3 ± 0.7,-14.3 ± 0.7
CC(N)(N)C1S/C1=C/C=O>>CC(N)(N)CC(=S)C=C=O,35.5 ± 0.7,-9.9 ± 0.7
CC(N)(N)C1S/C1=C/C=O>>CC(N)(N)C1=C(/C=C\O)S1,49.0 ± 0.7,26.7 ± 0.7
CC(N)(N)C1S/C1=C/C=O>>CC(=N)C1S/C1=C/C=O.N,58.6 ± 0.7,13.8 ± 0.7
CC(N)(N)C1S/C1=C/C=O>>CC(N)(N)C1SC1=C=CO,69.7 ± 0.7,27.8 ± 0.7
BC1OCC(O)=C(N)O1>>C=C(O)C(=[NH2+])O[BH2-]C=O,23.4 ± 0.6,-37.5 ± 0.6
BC1OCC(O)=C(N)O1>>BC1OCC(O)=C([NH-])[OH+]1,69.9 ± 0.6,65.3 ± 0.6
CC(=O)/C=N/N.CC1=C(C#N)N1>>CC(=O)/C=N/N.CC1N=C1C#N,38.3 ± 2.2,-25.1 ± 0.8
O=C1CS[C@](F)(CO)[C@@H](Cl)C1>>F.O=C1CS/C(=C/O)C(Cl)C1,64.2 ± 0.8,9.3 ± 0.8
O=C1CS[C@](F)(CO)[C@@H](Cl)C1>>OC[C@@]1(F)SC=C(O)C[C@@H]1Cl,67.4 ± 0.8,8.3 ± 0.8
O=C1CS[C@](F)(CO)[C@@H](Cl)C1>>OC[C@@]1(F)SCC(O)=C[C@@H]1Cl,70.1 ± 0.8,10.3 ± 0.8
O=C1CS[C@](F)(CO)[C@@H](Cl)C1>>O=C(CS)C/C(Cl)=C(\F)CO,80.2 ± 2.1,22.5 ± 0.8
O=C1CS[C@](F)(CO)[C@@H](Cl)C1>>C[C@H](Cl)[C@@]1(F)COC(=O)CS1,83.9 ± 0.8,-5.2 ± 0.8
O=C1CS[C@](F)(CO)[C@@H](Cl)C1>>CS[C@](F)(CO)[C@@H](Cl)C=C=O,94.3 ± 0.8,28.1 ± 0.8